Calculated reactions (gas phase, electronic energies; ±1.5 kJ/mol)

C([CH2:3][CH2:1][NH3+:2])=[CH2:4] → C(=[CH2:3])[CH3:4].[CH2:1]=[NH2+:2] (loss of propene): broken C1–C3, N2–H5; formed C4–H5; activation energy 140 kJ/mol

C(C[CH:2]=[CH2:3])[NH3+:1] → C1C[CH:2]([CH3:3])[NH2+:1]1 (rearrangement): broken N1–H4; formed N1–C2, C3–H4; activation energy 164 kJ/mol

C(C[CH:2]=[CH2:3])[NH3+:1] → C1C[CH2:2][CH2:3][NH2+:1]1 (rearrangement): broken N1–H4; formed N1–C3, C2–H4; activation energy 230 kJ/mol

C=C[CH2:3][CH2:1][NH3+:2] → C=C[CH:3]=[CH2:1].[NH4+:2] (loss of butadiene): broken C1–N2, C3–H4; formed N2–H4; activation energy 251 kJ/mol

C=CC[CH2:1][NH3+:2] → C=CC[CH:1]=[NH2+:2].[H:3][H:4] (loss of hydrogen): broken C1–H3, N2–H4; formed H3–H4; activation energy 363 kJ/mol